Isomers by computed energy, kJ/mol (gas phase, no zero-point energy; best shapes found; ±3 kJ/mol)

C[C@@H]1C=CCC[C@@]1(O)Cl < C[C@H]1C(Cl)=CCC[C@H]1O < C/C=C/CCCC(=O)Cl < C[C@@H]1[C@H]2CCC[C@]1(Cl)O2 < C/C=C(\Cl)CCCC=O
0, 20, 26, 59, 63

O=C[C@]1(F)O[SiH2]N[C@H]1Cl < N=CC(O)(Cl)C(=O)[SiH2]F < O=C1[SiH2]N[C@H](F)[C@@]1(O)Cl < O=C1[SiH2]N[C@@H](Cl)[C@]1(O)F < OC1(F)C(Cl)[NH+]2[SiH-]C21O
0, 23, 95, 99, 324